Computed activation energies (electronic energies, gas phase; closed-shell steps only)

product, barrier (eV)

Reactions of N=CSC(=O)C(O)F
NC=S.O=CF.[C-]#[O+]	0.91 ± 0.03
F.N=CSC(=O)C=O	1.01 ± 0.03
[NH2+]=CS/C([O-])=C(/O)F	1.86 ± 0.03
O=C(S)C(O)F.[C-]#[NH+]	2.32 ± 0.02

---

Reactions of CCC#C[C@@H](C)C[C@@H](C)SC
C=C(C)SC.CC=C=CCC	2.52 ± 0.03

---

Reactions of SC[C@@H]1CO[C@H]1S
OCC(C=S)CS	1.54 ± 0.02
C=O.S/C=C/CS	2.54 ± 0.09
C=CCS.O=CS	2.61 ± 0.02
S=COCCCS	3.09 ± 0.02
OC/C(=C/S)CS	3.64 ± 0.02
C=S.SC1CCO1	3.75 ± 0.02

---

Reactions of C#C[Si@@H](N)[C@@H](C)O
C#C[Si](N)(O)CC	2.20 ± 0.02
C=C=[SiH]N.CC=O	2.25 ± 0.02
C#C[Si@]1(N)O[C@@H]1C.[H][H]	2.39 ± 0.02
C#C[SiH](N)C=C.O	2.80 ± 0.02
C=C1O[C@H](C)[Si@@H]1N	3.07 ± 0.02
C[C@H]1OC=C[Si@H]1N	3.39 ± 0.02
C.C#C[SiH](N)C=O	4.03 ± 0.02

---

Reactions of C/C=C1/SN=C1C#CO
CC#CS.N#CC#CO	3.44 ± 0.09

---

Reactions of CC1(C=O)OCCP1
C/C(=C/O)OCC=P	2.39 ± 0.03
C/C(C=O)=P/CCO	2.50 ± 0.02
C=O.CC1=PCCO1	2.64 ± 0.03
C=C(C=O)OCCP	2.83 ± 0.09
C=C(C=O)PCCO	3.10 ± 0.02
CC12COP1CCO2	3.32 ± 0.02
C=CPC(C)(O)C=O	3.41 ± 0.02

---

Reactions of BNCC(F)C(=O)Cl
F[C@@H]1CNBO[C@@H]1Cl	1.56 ± 0.02
BN1CC(F)C1=O.Cl	2.31 ± 0.02
BNCC(F)=C=O.Cl	2.39 ± 0.02
BNCC(Cl)C(=O)F	2.68 ± 0.02
BN1C[C@@H](F)[C@@]1(O)Cl	3.15 ± 0.02
BN1C[C@@H](F)[C@]1(O)Cl	3.19 ± 0.03
BNC/C(F)=C(\O)Cl	3.37 ± 0.02

---

Reactions of C[C@@]1(O)CCC[C@H](CN)C1=O
C=N.CC1(O)CCCC=C1O	1.93 ± 0.03
CC1(O)CCC=CC1=O.CN	3.34 ± 0.03
CC1(O)CCCC(CN)=C1O	3.42 ± 0.03
CCCC(CN)C(=O)C(C)=O	4.21 ± 0.03
C=N.CC1(O)CCCCC1=O	4.60 ± 0.04